Loss of ethane, calculated barrier and reaction energy (gas phase, no zero-point energy; products apart; closed-shell steps only; machine-learned potential)

(barrier, reaction energy; kcal/mol)
- C=C/C=C/C(C)(C)CC → C=C/C=C/C(=C)C.CC: 110.2 ± 0.4, +18.1 ± 0.4
- CCC(=N)[Si](N)(N)C(C)O → CC.CC(O)[Si](N)(N)C#N: 95.4 ± 0.7, -5.4 ± 0.7
- CCC1(O)[SiH2]CCN1P → CC.O=C1[SiH2]CCN1P: 87.5 ± 0.6, -1.9 ± 0.7
- CCC(O)/C=C(/C)F → C/C(F)=C/C=O.CC: 93.8 ± 0.6, +11.2 ± 0.6
- CCC(=O)CC(C)=N → CC.CC(=N)C=C=O: 86.9 ± 0.6, +24.9 ± 0.6
- CCNCC(=N)CC → CC.CCNCC#N: 101.0 ± 0.6, +6.8 ± 0.6
- CCC/C(CC)=C(/N)NC → C=C(CC)/C(N)=N/C.CC: 65.5 ± 0.7, +9.2 ± 0.7
- CCC1(CN)[BH2-][SH+]1 → CC.NCC1=[S+][BH2-]1: 60.3 ± 0.5, +26.8 ± 0.5
- CCC(C)[SiH2]Br → C=C[SiH2]Br.CC: 88.0 ± 2.0, +23.2 ± 0.4
- CCC(C)(CC)C(N)N → C=C(CC)C(N)N.CC: 110.9 ± 0.6, +20.4 ± 0.6